Computed reactions, easiest found (electronic energies, gas phase; products apart; machine-learned potential, ±3 kJ/mol)

Start: C=C(CC(O)C=N)NCC
1. CC/N=C1\C[C@H](N)[C@@H](O)C1; ΔE = -60 kJ/mol   barrier 165 kJ/mol
2. CC/N=C1/C[C@H](O)[C@H](N)C1; ΔE = -60 kJ/mol   barrier 167 kJ/mol
3. C=C.CC(=N)CC(O)C=N; ΔE = +69 kJ/mol   barrier 243 kJ/mol
4. C=C(C)NCC.N=C=CO; ΔE = +164 kJ/mol   barrier 325 kJ/mol
5. C=C(C)NCC.N=CC=O; ΔE = +71 kJ/mol   barrier 424 kJ/mol